Computed reactions, easiest found (gas phase, no zero-point energy; relative to separate molecules; products apart, ions in contact; machine-learned potential, ±2 kJ/mol)

Start: N#CCN=C=N.c1c[nH]cn1

| product | barrier (kJ/mol) | reaction energy (kJ/mol) |
|---|---|---|
| N#C/C=N\C(=N)C1NC=CN1 | 150 | 53 |
| N=C=NCC1=N[C@H]2N=C[C@@H]1N2 | 152 | 85 |
| N#CCNC(=N)C1C=NC=N1 | 172 | -38 |
| N=C=NCC(=N)C1C=NC=N1 | 179 | 21 |
| N#C[C@H](N=C=N)[C@@H]1N=CCN1 | 235 | 9 |


Start: Br.C#CCN=C=N

| product | barrier (kJ/mol) | reaction energy (kJ/mol) |
|---|---|---|
| C=C(Br)CN=C=N | 143 | -141 |
| Br.C=C1CN1C#N | 145 | 20 |
| N=C=NC/C=C/Br | 182 | -132 |


Start: CC(=O)[OH+]CCN

| product | barrier (kJ/mol) | reaction energy (kJ/mol) |
|---|---|---|
| C1C[NH2+]1.CC(=O)O | 32 | -63 |
| CC(=[OH+])OCCN | 121 | -105 |
| C=C(O)[OH+]CCN | 352 | 88 |